Calculated reaction energies (gas phase, no zero-point energy; relative to the pair in contact; products in contact; ±4 kJ/mol)

From C=[N+]([O-])[O-].CP(C)CO[N+](=O)[O-]
- CP(C)CC[N+](=O)[O-].O=[N+]([O-])[O-]: energy change -192 kJ/mol
- C=O.C=[N+]([O-])OP(C)C.O=N[O-]: energy change -103 kJ/mol
- C=O.C=[N+]([O-])OP(C)(C)=[N+]([O-])[O-]: energy change -142 kJ/mol
- C=O.CP(C)C[N+](=O)[O-].O=N[O-]: energy change -168 kJ/mol